Computed reactions, easiest found (gas phase, electronic energies; products apart, ions in contact; ±0.7 kcal/mol)

Reactant: CO[C@](Br)(SN)[C@H](C)N=O
Product: CO/C([SH+]N)=C(\C)N=O.[Br-]
Barrier: 54.6 kcal/mol
Reaction energy: 31.2 kcal/mol

Reactant: CO[C@](Br)(SN)[C@H](C)N=O
Product: C/C(N=O)=C(\Br)SN.CO
Barrier: 62.3 kcal/mol
Reaction energy: 15.6 kcal/mol

Reactant: CO[C@](Br)(SN)[C@H](C)N=O
Product: CBr.CC(N=O)C(=O)SN
Barrier: 62.6 kcal/mol
Reaction energy: -3.9 kcal/mol

Reactant: CO[C@](Br)(SN)[C@H](C)N=O
Product: COC(Br)(SN)/C(C)=N/O
Barrier: 65.0 kcal/mol
Reaction energy: -15.9 kcal/mol